O=C(Cl)Cc1cccs1 with 11 partners: lowest calculated barriers found (gas phase, no zero-point energy; reactants and products apart; machine-learned potential, ±0.8 kcal/mol)

dimethylamine: CN(C)C(=O)Cc1cccs1.Cl, barrier -0.3 kcal/mol, ΔE -15.5 kcal/mol
vinyl alcohol: O=CCC(O)(Cl)Cc1cccs1, barrier 17.8 kcal/mol, ΔE -19.8 kcal/mol
formonitrile oxide: ClC1(Cc2cccs2)OC=NO1, barrier 19.7 kcal/mol, ΔE -30.0 kcal/mol
methanol: COC(=O)Cc1cccs1.Cl, barrier 20.6 kcal/mol, ΔE -13.5 kcal/mol
boron trifluoride: FB(F)OC(F)(Cl)Cc1cccs1, barrier 24.2 kcal/mol, ΔE +4.4 kcal/mol
hydrazoic acid: O=C(Cl)CC1=C[C@H]2N=NN[C@H]2S1, barrier 29.1 kcal/mol, ΔE -6.5 kcal/mol
1-methoxybutadiene: CO[C@H]1C=CC[C@@]2(CC(=O)Cl)SC=C[C@@H]12, barrier 32.2 kcal/mol, ΔE -16.4 kcal/mol
hydrogen chloride: OC(Cl)(Cl)Cc1cccs1, barrier 33.4 kcal/mol, ΔE -0.6 kcal/mol
ethanol: CCOC(O)(Cl)Cc1cccs1, barrier 34.6 kcal/mol, ΔE -10.5 kcal/mol
hydrogen cyanide: O=C(Cc1cccs1)/N=C\Cl, barrier 34.8 kcal/mol, ΔE -7.5 kcal/mol
hydrogen sulfide: OC(S)(Cl)Cc1cccs1, barrier 43.5 kcal/mol, ΔE -3.1 kcal/mol